Calculated reactions, lowest barriers found (gas phase, electronic energies; products apart; closed-shell steps only; machine-learned potential, ±3 kJ/mol)

Reactant: C[C@@]1(O)CC[C@@H](CS)N1
Product: CC(=O)CCC(N)CS
Barrier: 172 kJ/mol
Reaction energy: +17 kJ/mol

Reactant: C[C@@]1(O)CC[C@@H](CS)N1
Product: CC1=NC(CS)CC1.O
Barrier: 201 kJ/mol
Reaction energy: +27 kJ/mol

Reactant: C[C@@]1(O)CC[C@@H](CS)N1
Product: C.O=C1CCC(CS)N1
Barrier: 316 kJ/mol
Reaction energy: -25 kJ/mol

Reactant: C[C@@]1(O)CC[C@@H](CS)N1
Product: C=S.CC1(O)CCCN1
Barrier: 327 kJ/mol
Reaction energy: +125 kJ/mol

Reactant: C[C@@]1(O)CC[C@@H](CS)N1
Product: C=C1CCC(C)(O)N1.S
Barrier: 328 kJ/mol
Reaction energy: +62 kJ/mol

Reactant: C[C@@]1(O)CC[C@@H](CS)N1
Product: C/C(O)=C\CC(N)CS
Barrier: 381 kJ/mol
Reaction energy: +65 kJ/mol

Reactant: C[C@@]1(O)CC[C@@H](CS)N1
Product: C.OC1=NC(CS)CC1
Barrier: 409 kJ/mol
Reaction energy: +24 kJ/mol

Reactant: CS(=O)(=O)c1cccc([O-])c1
Product: CS(=O)(=O)c1[c-]c(O)ccc1
Barrier: 227 kJ/mol
Reaction energy: +131 kJ/mol

Reactant: CS(=O)(=O)c1cccc([O-])c1
Product: C=S(=O)(O)c1cccc([O-])c1
Barrier: 257 kJ/mol
Reaction energy: +203 kJ/mol

Reactant: CS(=O)(=O)c1cccc([O-])c1
Product: C=S(=O)([O-])c1cccc(O)c1
Barrier: 287 kJ/mol
Reaction energy: +112 kJ/mol

Reactant: CS(=O)(=O)c1cccc([O-])c1
Product: CS(=O)(=O)C1=CC=C/C1=C\[O-]
Barrier: 576 kJ/mol
Reaction energy: +27 kJ/mol

Reactant: CNC(C)(NC)C(C)(C)S
Product: C/N=C(/C)C(C)(C)S.CN
Barrier: 235 kJ/mol
Reaction energy: +57 kJ/mol

Reactant: CNC(C)(NC)C(C)(C)S
Product: CC(=N)C(C)(C)S.CNC
Barrier: 347 kJ/mol
Reaction energy: +27 kJ/mol

Reactant: CONC1(C)NB1C
Product: COB(C)NC(C)=N
Barrier: 80 kJ/mol
Reaction energy: -435 kJ/mol

Reactant: CONC1(C)NB1C
Product: CO/N=C(/C)B(C)N
Barrier: 188 kJ/mol
Reaction energy: -189 kJ/mol